Easiest reactions found, calculated (electronic energies, gas phase; products apart; closed-shell steps only)

**CC(=O)N[C@@H]1CC[C@@H](c2cccs2)C1**
  C1=CC(c2cccs2)CC1.CC(=N)O   Ea = 59.1 ± 1.0 kcal/mol, ΔE 29.0 ± 1.0 kcal/mol
  C[C]O.N=C1CCC(c2cccs2)C1   Ea = 87.9 ± 1.0 kcal/mol, ΔE 84.6 ± 1.0 kcal/mol
  CC(=O)/N=C/CCC(C)c1cccs1   Ea = 92.4 ± 1.0 kcal/mol, ΔE 19.1 ± 1.0 kcal/mol

**CC(=O)C[C@@H]1CC[C@@H](c2cccs2)C1**
  C=C(CC/C=C1\CC=CS1)CC(C)=O   Ea = 76.1 ± 1.0 kcal/mol, ΔE 35.5 ± 1.0 kcal/mol
  C=C=CC(=S)[C@@H]1CC[C@@H](CC(C)=O)C1   Ea = 106.0 ± 1.0 kcal/mol, ΔE 43.8 ± 1.0 kcal/mol

**C#CC[C@@H]1CC[C@@H](CC)C1**
  C=C=C.CCC1CC=CC1   Ea = 56.9 ± 0.4 kcal/mol, ΔE 22.9 ± 0.4 kcal/mol

**c1ccc(OC2CCCC2)cc1**
  O=C1CCCC1.c1ccccc1   Ea = 99.1 ± 0.7 kcal/mol, ΔE 2.4 ± 0.5 kcal/mol
  C1=CCCC1.O=C1C=CC=CC1   Ea = 120.7 ± 2.1 kcal/mol, ΔE 34.2 ± 0.5 kcal/mol

**C#CC[C@@H]1CC[C@H](C(N)=O)C1**
  N[C@@]1(O)C=C=C[C@@H]2CC[C@H]1C2   Ea = 67.0 ± 0.8 kcal/mol, ΔE 26.0 ± 0.8 kcal/mol
  C#CCC1CCCC1.N=C=O   Ea = 87.0 ± 0.8 kcal/mol, ΔE 17.8 ± 0.8 kcal/mol  (loss of isocyanic acid)

**CC(C)(C)[C@@H]1CC[C@H](O)C1**
  CCC(CC=O)C(C)(C)C   Ea = 86.4 ± 0.4 kcal/mol, ΔE 8.2 ± 0.4 kcal/mol

**CC[C@@H]1CC[C@@H](S)C1**
  CCC1CC=CC1.S   Ea = 67.4 ± 0.6 kcal/mol, ΔE 19.2 ± 0.6 kcal/mol  (loss of hydrogen sulfide)
  CCC1C=CCC1.S   Ea = 70.0 ± 0.6 kcal/mol, ΔE 19.1 ± 0.6 kcal/mol  (loss of hydrogen sulfide)
  CCC(C)CCC=S   Ea = 73.0 ± 0.6 kcal/mol, ΔE 14.5 ± 0.6 kcal/mol
  CCC(CC)CC=S   Ea = 74.9 ± 0.6 kcal/mol, ΔE 15.0 ± 0.6 kcal/mol

**NC[C@@H]1CC[C@@H](CO)C1**
  C=C1CCC(CN)C1.O   Ea = 72.6 ± 0.6 kcal/mol, ΔE 9.6 ± 0.6 kcal/mol  (loss of water)
  C=O.NCC1CCCC1   Ea = 92.2 ± 0.6 kcal/mol, ΔE 19.8 ± 0.6 kcal/mol  (loss of formaldehyde)

**CC[C@@H]1CC[C@H](CC(C)=O)C1**
  C=C1CCC(CC)C1.C[C]O   Ea = 87.8 ± 0.4 kcal/mol, ΔE 79.0 ± 0.4 kcal/mol
  CC(C)=O.CCC1CC=CC1   Ea = 105.2 ± 0.5 kcal/mol, ΔE 21.7 ± 0.4 kcal/mol  (loss of acetone)

**CC(=O)N[C@@H]1CC[C@H](N(C)C)C1**
  C/C(O)=N\[C@@H]1CC[C@H](N(C)C)C1   Ea = 48.1 ± 0.8 kcal/mol, ΔE 14.8 ± 0.8 kcal/mol  ([1,3] hydrogen shift)
  C.CN(C)[C@H]1CC[C@@H](N=C=O)C1   Ea = 86.5 ± 0.8 kcal/mol, ΔE 17.2 ± 0.8 kcal/mol  (loss of methane)

**C=C[C@@H]1CC[C@H](B(O)O)C1**
  OB1OCC[C@@H]2CC[C@H]1C2   Ea = 69.4 ± 0.7 kcal/mol, ΔE -7.0 ± 0.7 kcal/mol
  C=C(CC/C=C/C)B(O)O   Ea = 127.1 ± 0.7 kcal/mol, ΔE 13.4 ± 0.7 kcal/mol

**C#CC[C@@H]1CC[C@H](CCl)C1**
  C#CCC1CCC(=C)C1.Cl   Ea = 59.3 ± 0.7 kcal/mol, ΔE 17.4 ± 0.7 kcal/mol  (loss of hydrogen chloride)
  C=C=C.ClCC1CC=CC1   Ea = 59.9 ± 0.7 kcal/mol, ΔE 22.8 ± 0.7 kcal/mol
  C#C/C=C/CC(CC)CCl   Ea = 101.1 ± 0.8 kcal/mol, ΔE 15.1 ± 0.7 kcal/mol